Calculated reaction energies (gas phase, no zero-point energy; products apart; ±3 kJ/mol)

reactant: C/N=C(\Br)NNC
product: Br.CN=C=NNC
reaction energy: 109 kJ/mol

reactant: C/N=C(\Br)NNC
product: C=N.CNC(=N)Br
reaction energy: -17 kJ/mol

reactant: C/N=C(\Br)NNC
product: CN/N=C(\Br)NC
reaction energy: -2 kJ/mol

reactant: CSC(O)(BN(C)C)CO
product: CN(C)BC(=O)CO.CS
reaction energy: 59 kJ/mol

reactant: CSC(O)(BN(C)C)CO
product: BN(C)C.CS/C(O)=C/O
reaction energy: 107 kJ/mol

reactant: CSC(O)(BN(C)C)CO
product: CN(C)B/C(O)=C\O.CS
reaction energy: 82 kJ/mol

reactant: CC[C@@H]1CBC[C@H]1N=O
product: CC[C@@H]1C[BH-]=C[C@H]1[NH+]=O
reaction energy: 98 kJ/mol

reactant: CC[C@@H]1CBC[C@H]1N=O
product: CCC1CBC/C1=N/O
reaction energy: -67 kJ/mol